Computed reactions, easiest found (gas phase, no zero-point energy; products apart, ions in contact; from a machine-learned potential)

# COP(=O)([O-])OCCCl
  COP1(=O)OCCO1.[Cl-]   barrier 19.6 ± 0.6 kcal/mol, energy change -2.2 ± 0.6 kcal/mol
  C=COP(=O)(O)OC.[Cl-]   barrier 37.4 ± 0.6 kcal/mol, energy change -10.4 ± 0.6 kcal/mol
  COP1([O-])(O)OCC1Cl   barrier 54.2 ± 0.6 kcal/mol, energy change 48.5 ± 0.6 kcal/mol
  [O-]P1(O)(OCCCl)CO1   barrier 63.6 ± 0.6 kcal/mol, energy change 62.9 ± 0.6 kcal/mol
  C=CCl.COP(=O)([O-])O   barrier 68.6 ± 0.6 kcal/mol, energy change 11.3 ± 0.6 kcal/mol

* * *

# COP(=O)([O-])OCC=O
  COP(=O)(O)O/C=C/[O-]   barrier 27.1 ± 0.6 kcal/mol, energy change 25.9 ± 0.6 kcal/mol
  COP(=O)(O)O/C=C\[O-]   barrier 27.5 ± 0.6 kcal/mol, energy change 22.8 ± 0.6 kcal/mol
  COP(=O)([O-])O/C=C\O   barrier 29.0 ± 0.6 kcal/mol, energy change 1.0 ± 0.6 kcal/mol
  CO[PH](=O)OCC(=O)[O-]   barrier 61.8 ± 0.7 kcal/mol, energy change 17.1 ± 0.6 kcal/mol
  C=C=O.COP(=O)([O-])O   barrier 62.6 ± 0.6 kcal/mol, energy change 5.4 ± 0.6 kcal/mol
  [CH2-]OP(=O)(OC)OC=O   barrier 62.7 ± 0.6 kcal/mol, energy change 61.3 ± 0.6 kcal/mol
  O=CCOP1([O-])(O)CO1   barrier 69.0 ± 0.6 kcal/mol, energy change 56.2 ± 0.7 kcal/mol

* * *

# CO[C@](O)(S)[C@@H](C)Br
  COC(=O)C(C)Br.S   barrier 30.1 ± 0.6 kcal/mol, energy change -6.9 ± 0.6 kcal/mol
  CC(Br)C(O)=S.CO   barrier 30.4 ± 0.6 kcal/mol, energy change 5.9 ± 0.6 kcal/mol
  COC(=S)C(C)Br.O   barrier 35.3 ± 0.6 kcal/mol, energy change 0.8 ± 0.6 kcal/mol
  CC(Br)C(=O)S.CO   barrier 38.6 ± 0.6 kcal/mol, energy change 4.1 ± 0.6 kcal/mol
  Br.COC(C)C(=O)S   barrier 44.1 ± 0.6 kcal/mol, energy change 4.5 ± 0.6 kcal/mol

* * *

# CC1(CCl)PSC1=O
  CC(C#[O+])(CCl)P[S-]   barrier 40.1 ± 0.6 kcal/mol, energy change 39.8 ± 0.6 kcal/mol
  CC(=P)CCl.O=C=S   barrier 51.1 ± 0.6 kcal/mol, energy change 16.1 ± 0.6 kcal/mol
  C=C(C)C(=O)SPCl   barrier 52.4 ± 0.6 kcal/mol, energy change -5.7 ± 0.6 kcal/mol
  C=C(C)PCl.O=C=S   barrier 56.3 ± 0.6 kcal/mol, energy change -1.2 ± 0.6 kcal/mol
  C=C(C)PSC(=O)Cl   barrier 63.3 ± 0.6 kcal/mol, energy change 9.2 ± 0.6 kcal/mol
  C/C(CCl)=C1\OPS1   barrier 70.2 ± 0.6 kcal/mol, energy change 17.0 ± 0.6 kcal/mol
  C[C@]1(CCl)P2S[C@]21O   barrier 72.9 ± 0.6 kcal/mol, energy change 26.3 ± 0.6 kcal/mol

* * *

# CC#CO/C(C)=N\CC
  C=C=NCC.CC=C=O   barrier 37.1 ± 0.6 kcal/mol, energy change 3.2 ± 0.7 kcal/mol

* * *

# CS[C@]1(F)[C@H]2C[C@H]21
  C=C/C=C(/F)SC   barrier 44.0 ± 0.5 kcal/mol, energy change -25.6 ± 0.5 kcal/mol
  CSC1=CCC1F   barrier 48.3 ± 0.5 kcal/mol, energy change -19.1 ± 0.5 kcal/mol
  CF.S=C1[C@@H]2C[C@H]12   barrier 83.7 ± 0.5 kcal/mol, energy change 22.1 ± 0.6 kcal/mol

* * *

# O=CC(C=[N+]([O-])[O-])C[N+](=O)[O-]
  O=CC1C=[N+]([O-])OC1.O=N[O-]   barrier 27.0 ± 0.8 kcal/mol, energy change 4.6 ± 0.8 kcal/mol
  O=CC([C]N([O-])O)C[N+](=O)[O-]   barrier 52.1 ± 0.8 kcal/mol, energy change 33.3 ± 0.8 kcal/mol

* * *

# CS[C@H](C)[C@H]1N=NSN1C
  C/N=C/C(C)SC.N#[N+][S-]   barrier 28.9 ± 0.7 kcal/mol, energy change -7.8 ± 0.7 kcal/mol
  C=CSC.CN1C=NNS1   barrier 66.1 ± 0.8 kcal/mol, energy change 37.1 ± 0.7 kcal/mol
  CS[C@H]1N=NSN(C)[C@H]1C   barrier 79.5 ± 0.7 kcal/mol, energy change 9.8 ± 0.7 kcal/mol
  CN/C(=N\N=S)C(C)SC   barrier 82.9 ± 0.7 kcal/mol, energy change 9.8 ± 0.7 kcal/mol

* * *

# C[C@H]1C[C@]2(Br)C[C@H]12
  C=C(Br)C/C=C/C   barrier 50.8 ± 0.5 kcal/mol, energy change -11.6 ± 0.5 kcal/mol
  C=C1C[C@H](C)[C@@H]1Br   barrier 51.3 ± 2.1 kcal/mol, energy change -8.6 ± 0.5 kcal/mol

* * *

# O[C@H]1O[C@@H]2CCO[C@H]1C2
  O=C[C@@H]1C[C@H](O)CCO1   barrier 42.0 ± 0.4 kcal/mol, energy change 4.2 ± 0.4 kcal/mol
  OC(O)C1CC=CCO1   barrier 67.3 ± 0.4 kcal/mol, energy change 5.7 ± 0.4 kcal/mol
  OCC[C@@H]1C=C[C@@H](O)O1   barrier 79.6 ± 0.4 kcal/mol, energy change 10.0 ± 0.4 kcal/mol
  OCCC1CC=C(O)O1   barrier 81.9 ± 0.4 kcal/mol, energy change 7.7 ± 0.4 kcal/mol
  OC(O)C1C=CCCO1   barrier 84.1 ± 0.4 kcal/mol, energy change 6.1 ± 0.4 kcal/mol
  C=C[C@@H]1C[C@H](O)[C@@H](O)O1   barrier 87.4 ± 0.4 kcal/mol, energy change 8.2 ± 0.4 kcal/mol
  O=COC1CCOCC1   barrier 89.6 ± 0.4 kcal/mol, energy change -7.9 ± 0.4 kcal/mol
  C1=C2CC(CCO2)O1.O   barrier 90.6 ± 0.4 kcal/mol, energy change 65.1 ± 0.4 kcal/mol

* * *

# C=C([C@H](C)O)[C@H](O)C=O
  C=C1[C@H](O)[C@@H](O)O[C@H]1C   barrier 41.3 ± 0.4 kcal/mol, energy change -4.9 ± 0.4 kcal/mol
  C[C@H](O)[C@]1(C)O[C@@H]1C=O   barrier 68.5 ± 0.4 kcal/mol, energy change 7.8 ± 0.4 kcal/mol
  C[C@@H]1O[C@]1(C)[C@H](O)C=O   barrier 68.9 ± 0.4 kcal/mol, energy change 6.7 ± 0.4 kcal/mol
  C/C(O)=C1/C[C@@H](O)[C@H]1O   barrier 69.0 ± 0.4 kcal/mol, energy change 7.8 ± 0.4 kcal/mol
  C#CC(C)O.O/C=C\O   barrier 71.9 ± 0.4 kcal/mol, energy change 47.9 ± 0.4 kcal/mol
  C=C1[C@@H](O)C[C@H](O)[C@H]1O   barrier 85.9 ± 0.4 kcal/mol, energy change -4.0 ± 0.4 kcal/mol
  C=C(CO)C(C)OC=O   barrier 87.0 ± 0.4 kcal/mol, energy change -7.8 ± 0.4 kcal/mol

* * *

# C=C(N)[C@]12C[C@H]1CNC2=O
  C=C(N)[C@]12C[C@H]1CN=C2O   barrier 53.5 ± 0.7 kcal/mol, energy change 14.5 ± 0.7 kcal/mol
  CC(=N)[C@]12C[C@H]1CNC2=O   barrier 61.7 ± 0.7 kcal/mol, energy change -3.0 ± 0.7 kcal/mol
  C/C(N)=C1\CC=CNC1=O   barrier 76.8 ± 0.7 kcal/mol, energy change -17.1 ± 0.7 kcal/mol
  C/C(N)=C1/CC1CN=C=O   barrier 76.9 ± 0.7 kcal/mol, energy change 23.0 ± 0.7 kcal/mol
  C=C(N)[C@@H]1C[C@H]1CN=C=O   barrier 98.7 ± 0.7 kcal/mol, energy change 16.6 ± 0.7 kcal/mol
  C=C(N)C12CCCN1C2=O   barrier 99.1 ± 0.7 kcal/mol, energy change 28.2 ± 0.7 kcal/mol